[1,6] hydrogen shift, calculated (electronic energies, gas phase; closed-shell steps only)

(barrier, reaction energy; kJ/mol)
C=C(C)C(=O)NC#CN>>C=C(C)/C(O)=[NH+]/[C-]=C=N  178 ± 3  +124 ± 3
C=CN(C#CC)CN>>C=C=[C-]/[N+](=C\C)CN  274 ± 3  +130 ± 2
CS(=O)COC=[OH+]>>C[S+](O)COC=O  4 ± 2  -126 ± 2
CN/C(P)=C(\C)N(N)C#N>>C[N-]/C(P)=C(\C)N(N)C#[NH+]  247 ± 3  +202 ± 3
CC#COC(C)=C1CC1>>C/C=[C-]/[O+]=C(/C)C1=CC1  247 ± 2  +186 ± 8